Isomers, calculated energies in kcal/mol (gas phase, electronic energies; best shapes found; ±0.4 kcal/mol)

| isomer | energy |
|---|---|
| CN1CCOC1(CCl)O[SiH3] | 0.0 |
| CNCCO/C(=C/Cl)O[SiH3] | 24.2 |
| CNCCO/C(CCl)=[O+]/[SiH2-] | 55.9 |

| isomer | energy |
|---|---|
| N=CC/C=C\Cl | 0.0 |
| C/N=C/C=C\Cl | 1.8 |
| Cl/C=C\C1CN1 | 15.8 |
| C=[NH+][CH-]/C=C\Cl | 28.0 |
| Cl/C=[C-]\C1C[NH2+]1 | 72.9 |